Calculated reactions, lowest barriers found (electronic energies, gas phase; products apart; machine-learned potential, ±2 kJ/mol)

Reactions of CC(=O)NPCCO
* C/C(O)=N\PCCO, Ea = 196 kJ/mol; ΔE = 71 kJ/mol  ([1,3] hydrogen shift)
* CC(=O)OCCPN, Ea = 244 kJ/mol; ΔE = 12 kJ/mol
* CC1(O)NP1CCO, Ea = 256 kJ/mol; ΔE = 131 kJ/mol
* C=CPNC(C)=O.O, Ea = 291 kJ/mol; ΔE = 68 kJ/mol  (loss of water)
* C=C(O)NPCCO, Ea = 310 kJ/mol; ΔE = 122 kJ/mol  ([1,3] hydrogen shift)
* CC(N)=O.OCC=P, Ea = 328 kJ/mol; ΔE = 146 kJ/mol
* C.O=C=NPCCO, Ea = 382 kJ/mol; ΔE = 62 kJ/mol  (loss of methane)
* C=O.CPNC(C)=O, Ea = 403 kJ/mol; ΔE = 90 kJ/mol  (loss of formaldehyde)